Computed barriers and reaction energies (gas phase, no zero-point energy; relative to separate molecules; from a machine-learned potential, ±0.9 kcal/mol)

reactant: Brc1c[cH:4]nc[cH:3]1.C1=C(N=[C:2]=[S:1])C1
product: BrC1=C[C@H:4]2N=C[C@@H:3]1/[C:2](=N\C1=CC1)[S:1]2
bonds: formed S1–C4, C2–C3
barrier: 38 kcal/mol
reaction energy: 13 kcal/mol

reactant: Brc1ccn[cH:3][cH:4]1.S=C=NC1=[CH:1][CH2:2]1
product: S=C=NC1=[CH:2][C@@H:1]1[C@@H:3]1N=CC=C(Br)[CH2:4]1
bonds: broken C2–H5; formed C1–C3, H5–C4
barrier: 40 kcal/mol
reaction energy: 3 kcal/mol

reactant: Brc1ccn[cH:3][cH:4]1.S=C=NC1=[CH:1][CH2:2]1
product: S=C=NC1=[CH:2][C@H:1]1[C@H:4]1C(Br)=CC=N[CH2:3]1
bonds: broken C2–H5; formed C1–C4, H5–C3
barrier: 41 kcal/mol
reaction energy: 4 kcal/mol